Easiest reactions found, calculated (gas phase, electronic energies; reactants and products apart; closed-shell steps only; machine-learned potential)

Reactions of NC(N=O)OCC(=O)C=O

| product | barrier (kcal/mol) | reaction energy (kcal/mol) |
|---|---|---|
| NC(=[N+]=O)OCC(=O)C[O-] | 54.8 ± 0.7 | +38.6 ± 2.1 |

---

Reactions of CC1=NCNC=C1F

| product | barrier (kcal/mol) | reaction energy (kcal/mol) |
|---|---|---|
| C=N/C(C)=C(/F)C=N | 26.7 ± 0.6 | +15.3 ± 0.6 |
| CC1=N[CH-][NH+]=CC1F | 40.6 ± 0.6 | +7.7 ± 0.6 |
| CC1=C(F)C=NCN1 | 50.1 ± 0.6 | +0.1 ± 0.6 |
| CC1=C(F)CNC=N1 | 53.8 ± 0.6 | -5.8 ± 0.6 |
| CC1=C(F)[CH-][NH+]=CN1 | 78.1 ± 0.7 | +39.9 ± 0.6 |

---

Reactions of COn1oc(S)nc1=S.OC1=CCS[C]1

| product | barrier (kcal/mol) | reaction energy (kcal/mol) |
|---|---|---|
| CON1C(=S)N=C(S)OC12SCC=C2O | 18.8 ± 1.1 | -80.8 ± 1.1 |
| CON1OC(S)(C2=C(O)[C]SC2)N=C1S | 57.4 ± 1.1 | -9.8 ± 1.1 |

---

Reactions of C/N=c1\sonc1S.CPOCF

| product | barrier (kcal/mol) | reaction energy (kcal/mol) |
|---|---|---|
| C/N=C1\SONC1(S)P(C)OCF | 42.6 ± 0.9 | -7.8 ± 0.9 |

---

Reactions of CC1COC/C1=N\O

| product | barrier (kcal/mol) | reaction energy (kcal/mol) |
|---|---|---|
| C=C(N=O)C(C)CO | 71.2 ± 0.6 | +23.4 ± 0.6 |
| C[C@@H]1COC[C@H]1N=O | 79.4 ± 0.6 | +17.1 ± 0.6 |
| C[C@@H]1COC[C@@H]1N=O | 81.1 ± 0.6 | +18.2 ± 0.6 |

---

Reactions of NC1(N)C=CC1

| product | barrier (kcal/mol) | reaction energy (kcal/mol) |
|---|---|---|
| C=CC=C(N)N | 29.9 ± 0.4 | -18.0 ± 0.4 |
| C=CCC(=N)N | 49.5 ± 0.5 | -22.0 ± 0.4 |
| N.N=C1C=CC1 | 58.6 ± 0.4 | +11.2 ± 0.4 |

---

Reactions of C/C(O)=N/C(=O)C(=O)C=O

| product | barrier (kcal/mol) | reaction energy (kcal/mol) |
|---|---|---|
| CC(=O)/N=C(\O)C(=O)C=O | 4.4 ± 0.7 | +1.1 ± 0.7 |
| C/C(O)=N/C(=O)[C]O.[C-]#[O+] | 57.2 ± 0.7 | +45.7 ± 0.7 |
| C=C(O)NC(=O)C(=O)C=O | 66.4 ± 0.7 | +7.2 ± 0.7 |
| C[C@@]1(O)N=C2O[C@H](O1)C2=O | 74.9 ± 0.7 | +63.4 ± 0.7 |

---

Reactions of C/N=C1\CC1Cl.C=C[SiH3]

| product | barrier (kcal/mol) | reaction energy (kcal/mol) |
|---|---|---|
| C=N[C@@]1(CC[SiH3])C[C@H]1Cl | 25.5 ± 0.6 | -36.0 ± 0.6 |
| C=N[C@@]1([C@@H](C)[SiH3])C[C@H]1Cl | 28.6 ± 0.6 | -35.0 ± 0.6 |
| CN(CC[SiH3])C1=C(Cl)C1 | 46.2 ± 0.6 | -7.9 ± 0.6 |